Calculated relative energies of isomers, kJ/mol (electronic energies, gas phase; best shapes found; machine-learned potential, ±3 kJ/mol)

| isomer | energy |
|---|---|
| CNC[C@H]1CCN[C@H]1NC | 0 |
| CN/C=N/CCCCNC | 8 |
| CN/C=N\CCCCNC | 35 |